Calculated relative energies of isomers, kcal/mol (gas phase, electronic energies; best shapes found; ±0.7 kcal/mol)

O=CCp1nc(Cl)oc1=O < O=C1O[C@@H]2C[C@@](Cl)(N=P2)O1 < O=C(Cl)/N=P\C1CC(=O)O1 < O=C1OC(Cl)=NP2CC2O1 < O=C(O)O/C(Cl)=N\P1C=C1
0.0, 8.9, 14.6, 21.1, 30.4

---

CC(=O)C1(C)COCNC1=S < CC(=O)C1(C)COCN=C1S < C/C(O)=C(/C)COCN=C=S < C[C@@H]1O[C@@]2(S)N=COC[C@@]12C
0.0, 6.6, 19.9, 20.5